Easiest reactions found, calculated (gas phase, no zero-point energy; reactants and products apart; closed-shell steps only; from a machine-learned potential)

{"reactant": "C/C(O)=N/C1=CCC(=O)O1", "reactions_kcal_mol": [{"product": "CC(=O)N=C=CCC(=O)O", "barrier": 35.0, "reaction_energy": 16.4, "error": 0.7}, {"product": "C[C@]1(O)N=C2OC(=O)C[C@H]21", "barrier": 54.7, "reaction_energy": 31.0, "error": 0.7, "type": "ring closure (ring of 4)"}, {"product": "C/C(O)=N/C(=O)CC=C=O", "barrier": 56.0, "reaction_energy": 10.0, "error": 0.7}, {"product": "C/C(O)=N/C(=O)/C=C\\C=O", "barrier": 56.4, "reaction_energy": 11.4, "error": 0.7}]}


{"reactant": "BC1CC1.FCC1(Cl)CC1", "reactions_kcal_mol": [{"product": "CC1(Cl)CC1.FBC1CC1", "barrier": 46.6, "reaction_energy": -55.9, "error": 0.8}]}


{"reactant": "S=CC(Cl)=C(Cl)Cl", "reactions_kcal_mol": [{"product": "ClC1=CSC1(Cl)Cl", "barrier": 28.9, "reaction_energy": 0.2, "error": 2.1, "type": "ring closure (ring of 4)"}, {"product": "S=C=C(Cl)C(Cl)Cl", "barrier": 60.2, "reaction_energy": 2.1, "error": 0.5, "type": "[1,3] hydrogen shift"}, {"product": "ClSC=C=C(Cl)Cl", "barrier": 64.1, "reaction_energy": 14.8, "error": 2.1, "type": "[1,3] shift of a group"}, {"product": "ClC(Cl)=C1SC1Cl", "barrier": 65.2, "reaction_energy": 4.7, "error": 0.5}]}


{"reactant": "CC1(C)CC1=O.S=NC1=C2CC21", "reactions_kcal_mol": [{"product": "CC1(C)C[C@]1([O-])[C@]12C[C@H]1C2=[N+]=S", "barrier": -2.7, "reaction_energy": -19.8, "error": 2.3, "type": "addition"}, {"product": "CC1(C)C[C@]12OSN=C1[C@@H]3C[C@]132", "barrier": 0.6, "reaction_energy": -70.9, "error": 2.2, "type": "[4+2] cycloaddition"}, {"product": "CC(C)=C([O-])C[C@]12C[C@H]1C2=[N+]=S", "barrier": 16.7, "reaction_energy": -58.6, "error": 2.2}, {"product": "C[C@]1(C[C@@]23C[C@@H]2/C3=N/S)CC1=O", "barrier": 30.1, "reaction_energy": -65.5, "error": 2.2, "type": "addition"}]}


{"reactant": "CC(=O)/[NH+]=C\\C(C)(C)C", "reactions_kcal_mol": [{"product": "CC1=[NH+]C(C)C(C)(C)O1", "barrier": 18.8, "reaction_energy": -30.1, "error": 0.6}, {"product": "C=C(O)/[NH+]=C\\C(C)(C)C", "barrier": 76.2, "reaction_energy": 10.9, "error": 0.7, "type": "[1,3] hydrogen shift"}]}


{"reactant": "C=C1C[C@H]2SCC[C@@H]12", "reactions_kcal_mol": [{"product": "C[C@@]12C[C@H]3S[C@@H]1C[C@H]32", "barrier": 67.0, "reaction_energy": 15.4, "error": 2.1}, {"product": "C=C1C=CC1CCS", "barrier": 74.1, "reaction_energy": 23.2, "error": 0.6}, {"product": "C=C1CC(=S)C1CC", "barrier": 102.3, "reaction_energy": 15.0, "error": 2.1}]}